Calculated reactions, lowest barriers found (gas phase, electronic energies; relative to separate molecules; products apart, ions in contact; closed-shell steps only)

{
  "reactant": "C=C1OCC(N)ON1C",
  "reactions_kcal_mol": [
    {
      "product": "C/N=C(\\C)OCC(N)=O",
      "barrier": 54,
      "reaction_energy": -61,
      "error": 1
    },
    {
      "product": "C=C(OCC=N)N(C)O",
      "barrier": 60,
      "reaction_energy": 15,
      "error": 1
    },
    {
      "product": "C=NC(=C)OCC(N)O",
      "barrier": 66,
      "reaction_energy": -23,
      "error": 1
    },
    {
      "product": "C=C(O/C=C/N)N(C)O",
      "barrier": 67,
      "reaction_energy": 18,
      "error": 1
    }
  ]
}

---

{
  "reactant": "C/C(CC=N)=N/C#N",
  "reactions_kcal_mol": [
    {
      "product": "C#N.C=C(C)NC#N",
      "barrier": 46,
      "reaction_energy": 14,
      "error": 1,
      "type": "loss of hydrogen cyanide"
    },
    {
      "product": "C/C(=C\\C=N)N=C=N",
      "barrier": 58,
      "reaction_energy": 6,
      "error": 1,
      "type": "[1,5] hydrogen shift"
    },
    {
      "product": "C=C(C)N=C=NC=N",
      "barrier": 67,
      "reaction_energy": 10,
      "error": 1,
      "type": "[1,5] shift of a group"
    },
    {
      "product": "C=C(CC=[NH2+])N=C=[N-]",
      "barrier": 71,
      "reaction_energy": 30,
      "error": 2,
      "type": "[1,5] hydrogen shift"
    },
    {
      "product": "CC1CC(=N)N=C=N1",
      "barrier": 76,
      "reaction_energy": 20,
      "error": 1
    },
    {
      "product": "C#N.CC(C)=NC#N",
      "barrier": 94,
      "reaction_energy": 7,
      "error": 1,
      "type": "loss of hydrogen cyanide"
    }
  ]
}

---

{
  "reactant": "COCC(=O)Cl.[CH2-][S+](C)C",
  "reactions_kcal_mol": [
    {
      "product": "COCC(=O)C[S+](C)C.[Cl-]",
      "barrier": 1,
      "reaction_energy": -37,
      "error": 1,
      "type": "substitution at carbon"
    },
    {
      "product": "CO/C=C(\\[O-])Cl.C[S+](C)C",
      "barrier": 11,
      "reaction_energy": -6,
      "error": 1,
      "type": "hydrogen transfer between molecules"
    }
  ]
}